Substituent effects on [R]CC(=O)Cl with cyclopentadiene (addition), computed (gas phase, electronic energies; relative to separate molecules; lowest routes found; machine-learned potential, ±4 kJ/mol)

R = carboxy: C1=CCC=C1.O=C(O)CC(=O)Cl → O=C(O)CC(Cl)OC1C=CC=C1

barrier, reaction energy (kJ/mol)
methoxy: 208, +26
chloromethyl: 213, +23
fluoromethyl: 206, +18
methoxymethyl: 218, +20
carboxy: 199, +11
acetoxy: 202, +21